Calculated reaction energies (gas phase, no zero-point energy; reactants and products apart; closed-shell steps only; from a machine-learned potential, ±0.7 kcal/mol)

Reactions of C=NC1=NC1C#N

| product | reaction energy (kcal/mol) | kind |
|---|---|---|
| C=NC(C#N)C#N | -28 |  |
| C/N=C1N=C/1C#N | 12 | [1,5] hydrogen shift |

Reactions of O=C(OCCl)[C@@H]1O[C@H]1[SiH3]

| product | reaction energy (kcal/mol) | kind |
|---|---|---|
| C=C(O[SiH3])C(=O)OCCl | -40 |  |
| O=C(OCCl)C(O)C=[SiH2] | 5 |  |
| O/C(OCCl)=C1/OC1[SiH3] | 39 | [1,3] hydrogen shift |

Reactions of CC1=NC2(Br)CCP1C2

| product | reaction energy (kcal/mol) | kind |
|---|---|---|
| C=C.CC1=PCC(Br)=N1 | 39 | retro-[4+2] cycloaddition |
| C=CC1(Br)CP=C(C)N1 | 16 |  |
| C=C1NC2(Br)CCP1C2 | 6 | [1,3] hydrogen shift |
| C=CP1CC(Br)=NC1C | 19 |  |

Reactions of CC1N=C=N/C(=C(/Cl)Br)C1=S

| product | reaction energy (kcal/mol) | kind |
|---|---|---|
| C[C@@H]1N=C=NC2=C1S[C@@]2(Cl)Br | 10 | ring closure (ring of 4) |
| CC1=C([S-])/C(=C(\Cl)Br)NC#[N+]1 | 30 | hydrogen shift |

Reactions of CCCC1=NCC(F)(Cl)C1=N

| product | reaction energy (kcal/mol) | kind |
|---|---|---|
| CCCC1=NC=C(Cl)C1=N.F | 13 | loss of hydrogen fluoride |
| CCCC1=C(N)C(F)(Cl)C=N1 | 8 | [1,5] hydrogen shift |
| CCC/C(C#N)=N/CC(F)Cl | 6 |  |
| CCC/C=N/CC(F)(Cl)C#N | 14 |  |

Reactions of CC(C)C(C)(C=O)C[SiH2]O

| product | reaction energy (kcal/mol) | kind |
|---|---|---|
| CC(C)[C@@]1(C)CO[Si@@H](O)C1 | -37 |  |
| CC(C)[C@@]1(C)C[SiH2]O[C@H]1O | 1 |  |
| CC(C)C(C)(C)C=O.O=[SiH2] | 46 |  |
| C/C(=C/[SiH2]O)C(C)C.C=O | 31 | loss of formaldehyde |
| C=C(C[SiH2]O)C(C)C.C=O | 31 | loss of formaldehyde |
| CC(C)C(C)C[SiH2]OC=O | -5 |  |

Reactions of C=C=C(OC)C(C)(F)CP

| product | reaction energy (kcal/mol) | kind |
|---|---|---|
| C=C[C@@]1(OC)PC[C@]1(C)F | -16 |  |
| C=O.CC#CC(C)(F)CP | 10 | loss of formaldehyde |
| C=C=C(OC)C(=C)CP.F | 12 | loss of hydrogen fluoride |
| C/C(F)=C/P.CC#COC | 31 |  |

Reactions of CN1CC(Cl)=N1.ClCBr

| product | reaction energy (kcal/mol) | kind |
|---|---|---|
| CN1CC(Cl)(Br)N1CCl | -16 |  |